Computed barriers for different R in [R]C=CO with methanethiol (addition) (gas phase, electronic energies; relative to separate molecules; closed-shell steps only; lowest routes found)

R = cyclopropyl: CS.O/C=C/C1CC1 → CSC(CO)C1CC1

R,barrier / kcal/mol,reaction energy / kcal/mol
dimethylamino,25.8 ± 0.6,-22.8 ± 0.6
2-thienyl,43.5 ± 2.1,-18.6 ± 0.7
4-methylphenyl,46.5 ± 2.2,-18.2 ± 0.8
carboxymethyl,51.6 ± 0.7,-21.5 ± 0.6
fluoromethyl,52.0 ± 0.6,-20.3 ± 0.5
cyclopropyl,52.4 ± 2.1,-21.2 ± 0.6
acetyl,52.8 ± 0.6,-18.3 ± 0.6
H,53.6 ± 0.4,-20.7 ± 0.3
methoxycarbonyl,54.7 ± 0.7,-16.9 ± 0.6
ethyl,55.0 ± 2.1,-21.6 ± 0.5
propargyl,56.3 ± 2.1,-21.5 ± 0.6
trifluoromethyl,57.0 ± 2.1,-19.6 ± 0.6